Calculated relative energies of isomers, kJ/mol (gas phase, electronic energies; best shapes found; machine-learned potential, ±3 kJ/mol)

isomer,energy
CCC(=O)C1(Br)CCN1O,0
C/C=C(\O)C1(Br)CCN1O,47
CC/C(O)=C(\Br)CCN=O,52

isomer,energy
CC(C)(O)C1CCS1,0
CC(C)(O)C/C=C\S,17
CC(C)(O)/C=C/CS,22